Easiest reactions found, calculated (electronic energies, gas phase; reactants and products apart; closed-shell steps only; from a machine-learned potential)

{"reactant": "C#CC[C@H]1C[C@@H]1CC", "reactions_kj_mol": [{"product": "C=C=CC/C=C/CC", "barrier": 260, "reaction_energy": -27, "error": 2}, {"product": "C#CCCC(=C)CC", "barrier": 289, "reaction_energy": -27, "error": 1}, {"product": "C=C=C.CCC1=CC1", "barrier": 302, "reaction_energy": 199, "error": 1}, {"product": "C#C/C=C\\C(C)CC", "barrier": 340, "reaction_energy": -40, "error": 8}, {"product": "C=C1C[C@@H]2[C@@H](CC)[C@H]12", "barrier": 409, "reaction_energy": -28, "error": 8}]}

---

{"reactant": "CN1C(=O)C1Cl.CNN=C=O", "reactions_kj_mol": [{"product": "CN(CCl)C(=O)N(C)N=C=O", "barrier": 147, "reaction_energy": -236, "error": 3}]}

---

{"reactant": "C=CC(F)P.S=C=CC1CS1", "reactions_kj_mol": [{"product": "F/C(P)=C/CS/C=C/C1CS1", "barrier": 108, "reaction_energy": -112, "error": 3, "type": "addition"}, {"product": "F/C(P)=C\\CC(=S)CC1CS1", "barrier": 163, "reaction_energy": -137, "error": 3, "type": "addition"}]}